Loss of ketene: 10 computed examples (gas phase, electronic energies; products apart; closed-shell steps only; machine-learned potential, ±0.6 kcal/mol)

reaction energy, barrier in kcal/mol
C=C(O)C(F)(Cl)SCC>>C=C=O.CCSC(F)Cl  +17.9  100.7
CC(=O)O/C=C\CP>>C=C=O.O/C=C\CP  +37.9  75.0
CC(=O)O/C=C\CP>>C=C=O.O=CCCP  +31.0  67.6
CC(=O)C(=C=O)C(C)S>>C=C=O.CC(S)C#CO  +66.2  78.0
CC(=O)OCC(C)C=O>>C=C=O.CC(C=O)CO  +38.5  77.0
C=NC(O)(S)C=C=O>>C=C=O.C=NC(=O)S  +2.0  52.3
O=C=C=C=NCC=O>>C=C=O.N#CC=C=O  -1.1  65.4
CC(=O)SC1=CC1=N>>C=C=O.NC1=CC1=S  +17.0  26.1
CC(=O)SC1=CC1=N>>C=C=O.N=C1CC1=S  +35.0  64.7
CC1=NNSC1C=C=O>>C=C=O.Cc1csnn1  -4.7  51.6